Computed reactions and barriers (gas phase, electronic energies; relative to separate molecules; from a machine-learned potential, ±0.9 kcal/mol)

FC(C1=[CH:2]OO1)=[O:1].NC1N[C:3](=[S:4])O1 → N[C@H]1N[C@@:3]2(O1)[O:1]C(F)=C1OO[C@@H:2]1[S:4]2 ([4+2] cycloaddition): formed O1-C3, C2-S4; activation energy 30.5 kcal/mol   ΔE = +15.8 kcal/mol